Computed activation energies (gas phase, electronic energies; closed-shell steps only)

reactant: C=C=C(CCN)C(C)F
product: C=C1[NH2+]CC[C-]1C(C)F
barrier: 129 ± 3 kJ/mol

reactant: C=C=C(CCN)C(C)F
product: C=CC(=C)C(C)F.C=N
barrier: 212 ± 3 kJ/mol

reactant: C=C=C(CCN)C(C)F
product: C=C=C(C=C)C(C)F.N
barrier: 272 ± 3 kJ/mol

reactant: C=C=C(CCN)C(C)F
product: C#C/C(=C\C)CCN.F
barrier: 274 ± 3 kJ/mol

reactant: C=C=C(O)C#CN
product: C=CC(=O)C#CN
barrier: 170 ± 2 kJ/mol

reactant: C=C=C(O)C#CN
product: CC1=C(O)C1=C=N
barrier: 201 ± 2 kJ/mol

reactant: C=C=C(O)C#CN
product: C#CC(O)=C=CN
barrier: 202 ± 2 kJ/mol

reactant: C=C=C(O)C#CN
product: C=CC(O)=C=C=N
barrier: 220 ± 2 kJ/mol

reactant: C=C=C(O)C#CN
product: C#CN.C=C=C=O
barrier: 262 ± 2 kJ/mol

reactant: C=C=C(O)C#CN
product: C=C=C=C=C=N.O
barrier: 274 ± 2 kJ/mol

reactant: C=C=C(O)C#CN
product: C=C=C(O)C=C=N
barrier: 304 ± 2 kJ/mol

reactant: C=NC(=S)C(O)C=N
product: CN=C=S.N=CC=O
barrier: 192 ± 2 kJ/mol

reactant: C=NC(=S)C(O)C=N
product: C/N=C1/SC1(O)C=N
barrier: 208 ± 3 kJ/mol

reactant: C=NC(=S)C(O)C=N
product: C=NC1=C(O)C(N)S1
barrier: 255 ± 2 kJ/mol

reactant: C=NC(=S)C(O)C=N
product: C#N.N=CC(O)C=S
barrier: 320 ± 3 kJ/mol

reactant: C=NC(=S)C(O)C=N
product: C=NC(=S)C=O.[C-]#[NH+].[H][H]
barrier: 354 ± 2 kJ/mol

reactant: C=CC(C=O)[Se]C
product: C[Se]C1C=CCO1
barrier: 250 ± 2 kJ/mol

reactant: C=CC(C=O)[Se]C
product: C[Se]C1(C=O)CC1
barrier: 264 ± 2 kJ/mol

reactant: C=CC(C=O)[Se]C
product: C=C/C(=C/O)[Se]C
barrier: 279 ± 2 kJ/mol

reactant: C=CC(C=O)[Se]C
product: C=C/C(=C\O)[Se]C
barrier: 289 ± 2 kJ/mol

reactant: C=CC(CF)[Se]C
product: C=CC(=C)[Se]C.F
barrier: 266 ± 2 kJ/mol

reactant: C=CC(CF)[Se]C
product: C[C@@H]1C[Se][C@@H]1CF
barrier: 309 ± 9 kJ/mol

reactant: C=CC(CF)[Se]C
product: C[Se][C@@H]1[C@H](C)[C@H]1F
barrier: 312 ± 2 kJ/mol

reactant: C=CC(CF)[Se]C
product: FCC1CCC[Se]1
barrier: 322 ± 9 kJ/mol

reactant: C=CC(CF)[Se]C
product: C[Se][C@@H]1C[C@H]1CF
barrier: 335 ± 2 kJ/mol

reactant: C=CC(CCl)[Se]C
product: C/C=C/CCl.C=[Se]
barrier: 168 ± 2 kJ/mol

reactant: C=CC(CCl)[Se]C
product: C=CC(=C)[Se]C.Cl
barrier: 249 ± 2 kJ/mol

reactant: C=CC(CCl)[Se]C
product: C[Se][C@@H]1C[C@H]1CCl
barrier: 288 ± 9 kJ/mol

reactant: C=CC(Oc1ccccc1)[Se]C
product: C[Se]/C=C/CC1C=CC=CC1=O
barrier: 146 ± 4 kJ/mol

reactant: C=CC(Oc1ccccc1)[Se]C
product: C[Se][C@@H]1OC2=C[C@@H]3C=C[C@H]2[C@H]1C3
barrier: 258 ± 4 kJ/mol

reactant: C=CC(Oc1ccccc1)[Se]C
product: C=C=C[Se]C.O=C1C=CC=CC1
barrier: 266 ± 4 kJ/mol

reactant: C=CC(OC)[Se]C
product: CO/C=C/C[Se]C
barrier: 185 ± 9 kJ/mol

reactant: C=CC(OC)[Se]C
product: C/C=C/[Se]C.C=O
barrier: 213 ± 2 kJ/mol

reactant: C=CC([Se]C)C(F)(F)F
product: C[Se]C/C=C\C(F)(F)F
barrier: 192 ± 3 kJ/mol

reactant: C=CC([Se]C)C(F)(F)F
product: C=CC([Se]C)=C(F)F.F
barrier: 309 ± 3 kJ/mol

reactant: C=CC([Se]C)C(F)(F)F
product: FC(F)(F)/C=C/CC[SeH]
barrier: 312 ± 3 kJ/mol

reactant: C=CC([Se]C)C(F)(F)F
product: C[C@@H]1C[Se][C@H]1C(F)(F)F
barrier: 325 ± 9 kJ/mol

reactant: C=CC([Se]C)[N+](=O)[O-]
product: C[Se]/C=C/CON=O
barrier: 157 ± 2 kJ/mol

reactant: C=CC([Se]C)[N+](=O)[O-]
product: C=C/C=[N+](/[O-])O.C=[Se]
barrier: 200 ± 2 kJ/mol

reactant: C=CC([Se]C)[N+](=O)[O-]
product: C=CC(ON=O)[Se]C
barrier: 213 ± 2 kJ/mol

reactant: C=CC([Se]C)[N+](=O)[O-]
product: C=C=C[Se]C.O=NO
barrier: 233 ± 2 kJ/mol

reactant: C=CC([Se]C)[N+](=O)[O-]
product: C=C/C([Se]C)=[N+](\[O-])O
barrier: 271 ± 2 kJ/mol

reactant: C=CC(CC(=O)O)[Se]C
product: C=C(O)OC/C=C/[Se]C
barrier: 240 ± 3 kJ/mol

reactant: C=CC(CC(=O)O)[Se]C
product: C[Se][C@@H]1CC(=O)O[C@@H]1C
barrier: 243 ± 3 kJ/mol

reactant: C=CC(CC(=O)O)[Se]C
product: C[Se][C@@H]1CC(=O)O[C@H]1C
barrier: 247 ± 3 kJ/mol

reactant: C=CC(CC(=O)O)[Se]C
product: C[Se]C1CCOC(=O)C1
barrier: 277 ± 3 kJ/mol

reactant: C=CC(CC(=O)O)[Se]C
product: C=CC(C)[Se]C.O=C=O
barrier: 321 ± 3 kJ/mol

reactant: C=CC(CC(=O)O)[Se]C
product: C[Se][C@@H]1C=C(O)O[C@H]1C
barrier: 325 ± 3 kJ/mol

reactant: C=CC(OC(C)=O)[Se]C
product: C[Se]/C=C/COC(C)=O
barrier: 172 ± 3 kJ/mol

reactant: C=CC(OC(C)=O)[Se]C
product: C=C=C[Se]C.CC(=O)O
barrier: 232 ± 3 kJ/mol

reactant: C=CC(OC(C)=O)[Se]C
product: C[Se]C(=O)CCC(C)=O
barrier: 310 ± 3 kJ/mol

reactant: C=CC(OC(C)=O)[Se]C
product: C=C=O.C=CC(O)[Se]C
barrier: 321 ± 3 kJ/mol

reactant: C=CC(OC(C)=O)[Se]C
product: C=C[C@@H]1O[C@@](C)(O)C[Se]1
barrier: 327 ± 3 kJ/mol

reactant: C=CC(OC(C)=O)[Se]C
product: C=C1OCCC([Se]C)O1
barrier: 329 ± 3 kJ/mol